Isomers by computed energy, eV (gas phase, no zero-point energy; best shapes found; ±0.03 eV)

C[C@]1(Cl)CCC[C@H](O)C1 < C[C@H]1C[C@@](C)(Cl)[C@@H](C)O1 < C=C[C@](C)(Cl)C[C@H](C)O
0.00, 0.41, 1.03

C[N+](C)=C(O)CO < C[NH+](C)C(=O)CO < C/N=C(\CO)[OH+]C
0.00, 0.13, 1.64

CC[N+](C)(C)CNC(C)=O < CCO/C(C)=[NH+]\CN(C)C < C=C(O)NC[N+](C)(C)CC
0.00, 0.79, 1.01

C=N/C=C\C(C)(N)NP < CN1C=CC(C)(NP)N1 < CC(/C=C\N(C)[NH-])=[NH+]\P
0.00, 0.36, 1.02